Lowest calculated barriers found (gas phase, no zero-point energy; ±0.5 kcal/mol)

**CP(C)CC=[N+]=[N-]**

| product | reaction energy (kcal/mol) | barrier (kcal/mol) | kind |
|---|---|---|---|
| CP1(C)=NN=CC1 | -6 | 20 | ring closure (ring of 5) |
| C=C/N=N\P(C)C | 8 | 48 | [1,4] shift of a group |
| CP(C)/C=C\N=N | 4 | 54 | [1,4] hydrogen shift |
| CP1CC=NNC1 | -12 | 55 |  |